Lowest calculated barriers found (electronic energies, gas phase; reactants and products apart)

reaction, barrier, reaction energy (kcal/mol)
CNC.COCOCCC(C)=O -> COCOCCC(C)(O)N(C)C | 34 ± 1 | -7 ± 1
CNC.COCOCCC(C)=O -> C.COCOCCC(=O)N(C)C | 72 ± 1 | -16 ± 1
CNC.COCOCCC(C)=O -> CNCCCC(C)=O.COCO | 103 ± 2 | -10 ± 1